Lowest calculated barriers found (gas phase, no zero-point energy; reactants and products apart; closed-shell steps only)

reaction, barrier, reaction energy (kcal/mol)
CN[C@@H]1N[C@@]1(C)O >> C/N=C/C(C)(N)O  39.3 ± 0.5  -20.9 ± 0.5
CN[C@@H]1N[C@@]1(C)O >> CNC(N)C(C)=O  41.8 ± 0.5  -21.1 ± 0.5
CN[C@@H]1N[C@@]1(C)O >> CN[CH-]/[NH+]=C(\C)O  43.5 ± 0.5  +29.0 ± 0.6
CN[C@@H]1N[C@@]1(C)O >> CC1(O)C=N1.CN  53.0 ± 0.5  +28.3 ± 0.5
CC1(C(Br)=C=O)CC1 >> CC1=C(C(=O)Br)CC1  38.5 ± 0.6  -19.2 ± 0.6
CC1(C(Br)=C=O)CC1 >> CC1=C(Br)C(=O)CC1  42.5 ± 0.6  -40.2 ± 0.6
CC1(C(Br)=C=O)CC1 >> CC(=C=C=O)CCBr  65.8 ± 2.1  -1.4 ± 0.6
CC1(C(Br)=C=O)CC1 >> OC1=C(Br)C2(CC2)C1  86.4 ± 0.6  +9.4 ± 0.6
CC1(C(Br)=C=O)CC1 >> C[C@@]12C[C@@H]1C(=O)[C@H]2Br  87.5 ± 0.6  -6.5 ± 0.6
C#CC(=C)N(N)C(S)CC >> C#C/C(C)=[N+](/N)C([S-])CC  38.8 ± 0.7  +11.9 ± 0.7
C#CC(=C)N(N)C(S)CC >> CCC1SC=C=C(C)N1N  56.2 ± 0.8  -0.4 ± 0.7
C#CC(=C)N(N)C(S)CC >> C=C1NN(C(S)CC)C1=C  78.0 ± 0.7  -9.1 ± 0.7
C#CC(=C)N(N)C(S)CC >> C#CC(=C)N(N)C=S.CC  82.4 ± 0.7  +7.0 ± 0.7
C1OC2NN=C12.C=C(Cl)CC=O >> CC(Cl)(CC=O)N1NC2=C1CO2  55.8 ± 0.9  +0.5 ± 0.8